Calculated reactions and barriers (gas phase, electronic energies; products apart; machine-learned potential, ±0.6 kcal/mol)

reactant: CC=[C:1]=C(F)[NH:2]/C(N)=N/C
product: C/C=[CH:1]/C(F)=[N:2]/C(N)=N/C
bonds: broken N2-H3; formed C1-H3
barrier: 47.3 kcal/mol
reaction energy: -27.8 kcal/mol

reactant: CC=C=[C:1]([F:2])[NH:3]/C(N)=N/C
product: CC=C=[C:1]=[N:3]/C(N)=N/C.[FH:2]
bonds: broken C1-F2, N3-H4; formed F2-H4
barrier: 50.0 kcal/mol
reaction energy: 13.9 kcal/mol

reactant: CC=C=C(F)[NH:1]/C(=N/C)[NH2:2]
product: CC=C=C(F)[N-:1]/C(=N/C)[NH3+:2]
bonds: broken N1-H3; formed N2-H3
barrier: 51.1 kcal/mol
reaction energy: 39.6 kcal/mol

reactant: CC=C=C(F)[NH:1]/C(=N/C)[NH2:2]
product: CC=C=C(F)[NH2+:1]C([N-]C)=[NH:2]
bonds: broken N2-H3; formed N1-H3
barrier: 51.9 kcal/mol
reaction energy: 39.3 kcal/mol


reactant: CC/C(C=[S:1])=C(\C)[OH:2]
product: CC/C(=C/[SH:1])C(C)=[O:2]
bonds: broken O2-H3; formed S1-H3
barrier: 5.1 kcal/mol
reaction energy: 1.3 kcal/mol

reactant: CC/C(C=[S:1])=C(/O)[CH3:2]
product: CC/C(=C/[SH:1])C(O)=[CH2:2]
bonds: broken C2-H3; formed S1-H3
barrier: 47.8 kcal/mol
reaction energy: 15.2 kcal/mol

reactant: CC/[C:1](C=S)=C(\C)[OH:2]
product: CC[CH:1](C=S)C(C)=[O:2]
bonds: broken O2-H3; formed C1-H3
barrier: 60.8 kcal/mol
reaction energy: 4.7 kcal/mol

reactant: CC/C(C=S)=[C:1](\[CH3:2])[OH:3]
product: CCC(C=S)=[C:1]=[O:3].[CH4:2]
bonds: broken C1-C2, O3-H4; formed C2-H4
barrier: 94.3 kcal/mol
reaction energy: 20.5 kcal/mol


reactant: C[N:1]1C=[N:2]CC(=[C:3]=O)[O:4]1
product: C/[N:1]=C/[N:2]1CC(=[O:4])[C:3]1=O
bonds: broken N1-O4; formed N2-C3
barrier: 13.5 kcal/mol
reaction energy: -57.0 kcal/mol